Lowest calculated barriers found (electronic energies, gas phase; reactants and products apart; machine-learned potential)

product, reaction energy, barrier (kcal/mol)

# C[C@]1(O)SC(=O)C[C@@H]1F
CC(=O)C(F)CC(O)=S	11.7 ± 0.6	46.7 ± 0.6
CC(=S)C(F)CC(=O)O	6.8 ± 0.6	50.3 ± 0.6
CC(=O)C(F)CC(=O)S	10.1 ± 0.6	51.6 ± 0.6
CC1(O)C=CC(=O)S1.F	13.0 ± 0.6	59.4 ± 0.6
C=C(O)C(F)CC(=O)S	20.9 ± 0.6	64.0 ± 0.6
C=C(O)C(F)CC(O)=S	23.2 ± 0.6	65.1 ± 0.6
C[C@](O)(S)[C@@H](F)C=C=O	29.8 ± 0.6	67.8 ± 0.6
C[C@@]1(F)SC(=O)C[C@H]1O	0.0 ± 0.6	72.1 ± 0.6
C.O=C1CC(F)C(=O)S1	11.3 ± 0.6	91.8 ± 0.7
CC(=O)SC(=O)CCF	10.6 ± 0.6	96.7 ± 0.6
# CC/C=C/C(=O)OC.P
CCC(P)CC(=O)OC	-21.6 ± 0.6	42.6 ± 0.6
CCCC(P)C(=O)OC	-21.7 ± 0.6	45.3 ± 0.6
CC/C=C/C(O)(P)OC	8.3 ± 0.6	57.5 ± 2.1
CC/C=C/C(OC)OP	3.4 ± 0.6	68.7 ± 0.6
CC/C=C/C=O.COP	9.9 ± 0.6	75.4 ± 0.6